Computed reactions, easiest found (gas phase, electronic energies; reactants and products apart; machine-learned potential, ±0.6 kcal/mol)

Start: C/C(S)=C1/CN1.NCC1=COO1

| product | barrier (kcal/mol) | reaction energy (kcal/mol) |
|---|---|---|
| CC(=S)[C@@]1([C@@]2(CN)COO2)CN1 | 19.4 | -43.6 |
| CC(=S)[C@@]1([C@H]2OO[C@@H]2CN)CN1 | 20.0 | -46.8 |
| C[C@@](S)([C@H]1CN1)[C@H]1OO/C1=C\N | 36.0 | -38.3 |

Start: C=C/C=N/N(S)CC

| product | barrier (kcal/mol) | reaction energy (kcal/mol) |
|---|---|---|
| C=C/C=[NH+]/N([S-])CC | 36.2 | 15.7 |
| C=C.C=CC/N=N/S | 59.2 | 26.5 |
| C=C.C=C/C=N/NS | 82.0 | 22.6 |
| C/C=C\N1C(C)N1S | 82.6 | 17.7 |